Computed reactions, easiest found (gas phase, electronic energies; relative to separate molecules; products apart, ions in contact; closed-shell steps only)

C#CP(C)C=N.FC1=C2SC2C1

| product | reaction energy (kJ/mol) | barrier (kJ/mol) |
|---|---|---|
| CP(C=N)C1=C[S+]2[C-]3C2CC13F | -198 ± 4 | 73 ± 4 |


CC1(CN)C=CC=NO1

| product | reaction energy (kJ/mol) | barrier (kJ/mol) |
|---|---|---|
| C/C(=C/C=C\N=O)CN | 97 ± 3 | 145 ± 3 |
| C[C@@]12ONC=C[C@@H]1[C@@H]2N | 88 ± 3 | 270 ± 9 |
| CN1C=CC=C(CN)O1 | 64 ± 3 | 287 ± 9 |
| C=C(/C=C\CN=O)CN | 129 ± 3 | 295 ± 3 |
| NC[C@@]12C[C@@H]1C=CNO2 | 91 ± 3 | 303 ± 3 |
| CC1(CN)C=C[C]NO1 | 147 ± 3 | 321 ± 3 |


C1CC2(CNS2)N1

| product | reaction energy (kJ/mol) | barrier (kJ/mol) |
|---|---|---|
| SNCC1=NCC1 | -25 ± 2 | 109 ± 2 |
| C=N.S=C1CCN1 | -32 ± 2 | 241 ± 9 |
| C=C1CNSCN1 | -87 ± 2 | 241 ± 9 |


C=C(OC(=N)C=O)C(=O)F

| product | reaction energy (kJ/mol) | barrier (kJ/mol) |
|---|---|---|
| O=CC1=[NH+]C/C(=C(/[O-])F)O1 | 94 ± 9 | 172 ± 3 |
| CC(=O)C(=O)F.N#CC=O | 28 ± 3 | 175 ± 3 |
| C=C1OC(C=O)=NC1(O)F | -1 ± 3 | 210 ± 3 |
| C=C1OC(C=O)=NC1=O.F | 11 ± 3 | 242 ± 3 |
| N=C1OC2=C(F)OC1OC2 | 251 ± 3 | 257 ± 3 |
| C=C(O)C(=O)F.N#CC=O | 41 ± 3 | 263 ± 3 |
| C=C1OC(=C=O)NC1(O)F | 118 ± 3 | 316 ± 3 |


Cl[C@@H]1CS[C@H]1Br.N/C=C1\OC1F

| product | reaction energy (kJ/mol) | barrier (kJ/mol) |
|---|---|---|
| N/C=C(/[C@@H](O)F)[C@@]1(Cl)CS[C@H]1Br | -214 ± 4 | 305 ± 4 |


C=C1CCN1Cl.ClC1=C2CN2C1

| product | reaction energy (kJ/mol) | barrier (kJ/mol) |
|---|---|---|
| ClC1(CC2=NCC2)C[N+]2=C1C2.[Cl-] | -76 ± 9 | 73 ± 9 |


CC(=O)OOC(=O)CN(C)C

| product | reaction energy (kJ/mol) | barrier (kJ/mol) |
|---|---|---|
| C=C=O.CN(C)CC(=O)OO | 145 ± 3 | 257 ± 3 |
| C=C(O)OOC(C)=O.C=NC | 161 ± 3 | 312 ± 3 |
| C=C(O)OOC(=O)CN(C)C | 100 ± 3 | 319 ± 3 |


C=CCCONC

| product | reaction energy (kJ/mol) | barrier (kJ/mol) |
|---|---|---|
| C=CCCO.C=N | -76 ± 2 | 247 ± 2 |
| C=CC=C.CNO | 53 ± 2 | 276 ± 2 |
| C=CCC=O.CN | -107 ± 2 | 306 ± 2 |